Calculated reaction path (electronic energies, gas phase; machine-learned potential, ±3 kJ/mol)

C[C@]1(Cl)CC[C@@H]1C#N → C=C1CCC1C#N.Cl (loss of hydrogen chloride)

16
reactant, positions in Å
C 1.38 1.20 -0.25
C 0.44 0.07 -0.58
Cl 1.04 -0.82 -2.01
C -1.07 0.35 -0.74
C -1.38 -0.97 -0.02
C 0.08 -0.99 0.52
C 0.18 -0.44 1.87
N 0.24 0.02 2.93
H 1.43 1.89 -1.10
H 2.38 0.82 -0.05
H 1.02 1.74 0.62
H -1.34 1.21 -0.13
H -1.43 0.49 -1.75
H -1.53 -1.79 -0.72
H -2.17 -0.97 0.72
H 0.62 -1.92 0.46

16
transition state, 240 kJ/mol above the reactant
C 1.52 1.12 -0.26
C 0.33 0.41 -0.13
Cl 1.31 -1.29 -2.00
C -1.02 0.48 -0.74
C -1.35 -0.90 -0.12
C -0.06 -0.77 0.76
C -0.32 -0.29 2.11
N -0.54 0.12 3.17
H 1.47 2.07 -0.77
H 1.83 0.29 -1.08
H 2.24 1.03 0.54
H -1.56 1.28 -0.24
H -1.07 0.62 -1.82
H -1.22 -1.71 -0.84
H -2.29 -0.99 0.42
H 0.64 -1.59 0.75

16
product, +83 kJ/mol relative to the reactant
C 1.45 1.29 -0.11
C 0.31 0.61 0.02
Cl 1.57 -1.61 -2.38
C -1.03 0.61 -0.68
C -1.31 -0.78 -0.05
C -0.05 -0.62 0.86
C -0.36 -0.30 2.25
N -0.62 -0.04 3.34
H 1.52 2.10 -0.82
H 1.57 -0.55 -1.65
H 2.31 1.06 0.49
H -1.69 1.38 -0.29
H -1.02 0.66 -1.76
H -1.17 -1.60 -0.76
H -2.25 -0.90 0.48
H 0.67 -1.44 0.82

Bond lengths, start to saddle to product (Å; atoms in order): C1-H10 1.09, 1.21, 2.40; C2-Cl3 1.79, 2.71, 3.50; Cl3-H10 2.89, 1.90, 1.28


C=C(/C=C(\C)C(C)(C)O)[SiH2]Cl → C=C(/C=C(\C)[SiH2]Cl)C(C)(C)O ([1,5] hydrogen shift)

26
reactant, positions in Å
C -1.75 2.49 0.09
C -0.51 2.12 -0.26
C 0.12 0.87 0.21
C -0.39 -0.36 0.14
C -1.73 -0.68 -0.45
C 0.42 -1.57 0.60
C 1.50 -1.23 1.61
C 1.03 -2.28 -0.61
O -0.54 -2.43 1.22
Si 0.46 3.23 -1.38
Cl 2.24 3.72 -0.48
H -2.36 1.89 0.75
H -2.18 3.42 -0.26
H 1.12 1.00 0.60
H -1.68 -1.56 -1.09
H -2.45 -0.92 0.34
H -2.12 0.16 -1.03
H 1.09 -0.69 2.45
H 1.95 -2.16 1.98
H 2.30 -0.64 1.16
H 1.75 -1.62 -1.11
H 0.27 -2.57 -1.32
H 1.56 -3.17 -0.28
H -0.08 -3.23 1.50
H -0.29 4.47 -1.62
H 0.80 2.57 -2.64

26
transition state, 150 kJ/mol above the reactant
C -1.87 1.69 -0.95
C -0.58 1.88 -0.37
C -0.02 0.94 0.50
C -0.50 -0.37 0.56
C -1.80 -0.66 0.08
C 0.48 -1.52 0.72
C 1.64 -1.18 1.65
C 1.01 -1.93 -0.65
O -0.27 -2.59 1.29
Si 0.45 3.22 -1.11
Cl 2.41 3.07 -0.50
H -2.74 1.70 -0.31
H -2.05 2.21 -1.89
H 0.98 1.14 0.87
H -2.00 -1.69 -0.18
H -2.64 -0.19 0.58
H -1.89 0.28 -0.93
H 1.26 -0.81 2.61
H 2.22 -2.08 1.83
H 2.30 -0.43 1.22
H 1.56 -1.12 -1.11
H 0.18 -2.21 -1.30
H 1.68 -2.79 -0.55
H 0.32 -3.34 1.38
H 0.00 4.56 -0.73
H 0.41 3.09 -2.58

26
product, -4 kJ/mol relative to the reactant
C -1.87 1.55 -1.29
C -0.51 1.72 -0.66
C 0.07 0.82 0.16
C -0.49 -0.46 0.61
C -1.76 -0.59 1.03
C 0.48 -1.64 0.64
C 1.56 -1.41 1.69
C 1.09 -1.84 -0.74
O -0.28 -2.79 1.00
Si 0.37 3.28 -1.10
Cl 2.26 3.32 -0.31
H -2.63 2.10 -0.73
H -1.88 1.95 -2.31
H 1.08 1.04 0.50
H -2.13 -1.54 1.37
H -2.41 0.27 1.04
H -2.17 0.51 -1.32
H 1.11 -1.26 2.67
H 2.22 -2.28 1.74
H 2.18 -0.54 1.46
H 1.68 -0.98 -1.04
H 0.31 -2.02 -1.47
H 1.76 -2.71 -0.72
H 0.33 -3.53 1.06
H -0.34 4.47 -0.59
H 0.50 3.40 -2.57

Changing bonds at start, saddle and product (Å; atoms numbered as listed): C5-H17 1.09, 1.39, 2.62; C1-H17 2.62, 1.41, 1.09